Lowest calculated barriers found (electronic energies, gas phase; from a machine-learned potential, ±0.03 eV)

{
 "reactant": "C[C@@H]1[C@@H]2C=C2C(=S)[C@@]1(C)O",
 "reactions_ev": [
  {
   "product": "CC(=O)C(C)/C=C/C#CS",
   "barrier": 1.86,
   "reaction_energy": -1.19
  }
 ]
}